[1,5] shift of a group, calculated barrier and reaction energy (gas phase, no zero-point energy; closed-shell steps only; from a machine-learned potential)

(barrier, reaction energy; kcal/mol)
C=C(C)/N=C1\OCC1F | CC1=NC(=O)C(F)CC1 | 48.8 ± 2.1 | -40.2 ± 0.6
CC(Cl)/C(F)=C(Br)\C=C/N | C/C=C(F)\C(Br)=C\C(N)Cl | 40.5 ± 0.7 | 4.2 ± 0.7
CNS/C(=C\CS)C(=S)C#N | C=C/C(SNC)=C(/C#N)SS | 46.8 ± 2.1 | -8.0 ± 0.8
CC1=NC(N=O)=CC(C)C1 | CC1(C)CC=CC(N=O)=N1 | 61.5 ± 0.7 | 3.3 ± 0.7
CC1=NC=C2CNC1O2 | CC1=COC2(C=N1)CN2 | 28.1 ± 0.7 | -19.9 ± 0.6
C=C(Br)C#CC(=N)C(Br)OC | COC(Br)CC(Br)=C=C=C=N | 90.6 ± 2.1 | 10.7 ± 0.8